Calculated barriers (gas phase, no zero-point energy; machine-learned potential, ±0.5 kcal/mol)

{"reactant": "C=CN=C=C(C)O", "reactions_kcal_mol": [{"product": "C/C(O)=C1\\CC=N1", "barrier": 33.3, "type": "ring closure (ring of 4)"}, {"product": "CC(=O)C1=NC1C", "barrier": 41.8}, {"product": "CC1(O)[C]N=CC1", "barrier": 44.8, "type": "ring closure (ring of 5)"}, {"product": "C#C.CC(O)C#N", "barrier": 52.1, "type": "loss of acetylene"}, {"product": "C=C(O)C1=NC1C", "barrier": 58.0}, {"product": "C=C.CC(=O)C#N", "barrier": 59.7, "type": "loss of ethylene"}, {"product": "C=C/N=C\\C(=C)O", "barrier": 62.8, "type": "[1,3] hydrogen shift"}, {"product": "CC#C/N=C\\CO", "barrier": 72.9, "type": "[1,5] shift of a group"}]}